Calculated reactions, lowest barriers found (electronic energies, gas phase; products apart; ±0.8 kcal/mol)

reaction, barrier, reaction energy (kcal/mol)
C=C(CC)C(C=N)CNC=O -> C=C(CC)C(C=N)C/N=C/O | 51.0 | 14.8
C=C(CC)C(C=N)CNC=O -> CCC1=C(C=N)CNCOC1 | 77.1 | 19.2
C=C(CC)C(C=N)CNC=O -> C=C(CC)CC=N.C=NC=O | 103.5 | 37.2